Loss of ethane, calculated barrier and reaction energy (electronic energies, gas phase; products apart; closed-shell steps only)

(barrier, reaction energy; kcal/mol)
B/C(=C/O)CCC | BC(=C)C=O.CC | 62.6 ± 0.5 | 22.1 ± 0.5
C=C(CCl)C(O)CC | C=C(C=O)CCl.CC | 89.3 ± 0.6 | 11.2 ± 0.6
CCC1C=NCNC1=S | CC.S=c1ccnc[nH]1 | 69.8 ± 0.6 | 1.1 ± 0.6
CC[C@@](O)(OC)[C@H](C)O | CC.COC(=O)C(C)O | 82.4 ± 0.4 | 0.0 ± 0.4
CCC(O)N1N=C=CSNS1 | CC.O=CN1N=C=CSNS1 | 90.1 ± 0.8 | 8.1 ± 0.8
CC[C@@H](S)[C@H](C)[C@H](C)Cl | CC.C[C@H](Cl)[C@@H](C)C=S | 77.4 ± 0.6 | 21.9 ± 0.6